Computed reactions and barriers (gas phase, electronic energies; products apart; from a machine-learned potential)

C/N=[C:1]1/C(C)[N:2]1[CH:3]=O>>C/N=[CH:1]/C(C)[N:2]=[C:3]=O
broken C1–N2, C3–H4; formed C1–H4
activation energy 121 ± 2 kJ/mol   energy change -146 ± 2 kJ/mol

---

O=[N+:5]([CH2:3][O:2][CH2:1][OH:4])[O-:6]>>O=[N:5][OH:6].[CH2:1]=[O:4].[O:2]=[CH2:3]
broken C1–O2, C3–N5, O4–H7; formed O6–H7
activation energy 143 ± 2 kJ/mol   energy change 130 ± 2 kJ/mol

[O-][N+:2]([CH2:1]OCO)=[O:3]>>O=[N:2][O:3][CH2:1]OCO
broken C1–N2; formed C1–O3
activation energy 198 ± 2 kJ/mol   energy change -8 ± 2 kJ/mol

O=[N+]([O-])C[O:2][CH2:1][OH:3]>>O=[N+]([O-])C[OH:2].[CH2:1]=[O:3]
broken C1–O2, O3–H4; formed O2–H4
activation energy 221 ± 2 kJ/mol   energy change 67 ± 2 kJ/mol

O[CH2:1]OC[N+](=[O:2])[O-:3]>>O[CH:1]1OCN([OH:3])[O:2]1
broken C1–H4; formed C1–O2, O3–H4
activation energy 244 ± 9 kJ/mol   energy change -22 ± 2 kJ/mol

O=[N+:4]([CH2:3][O:2][CH2:1]O)[O-:5]>>O=[N:4][O:5][CH2:1]O.[O:2]=[CH2:3]
broken C1–O2, C3–N4; formed C1–O5
activation energy 266 ± 2 kJ/mol   energy change 62 ± 2 kJ/mol

O=[N+]([CH2:1]OCO)[O-:2]>>[O-]/[N+](=[CH:1]\OCO)[OH:2]
broken C1–H3; formed O2–H3
activation energy 289 ± 2 kJ/mol   energy change 49 ± 2 kJ/mol